Calculated barriers (electronic energies, gas phase; relative to separate molecules)

# C/N=C/CCF.S=C1C=NPC1

| product | barrier (kJ/mol) | kind |
|---|---|---|
| CNC(CCF)SC1=CN=[PH]=C1 | 41 ± 4 | addition |
| C=N[C@H](CCF)S[C@@H]1C=NPC1 | 91 ± 4 | addition |

* * *

# S=C1C(Cl)N1S

| product | barrier (kJ/mol) | kind |
|---|---|---|
| S=N/C(S)=C/Cl | 47 ± 2 |  |
| S=C(S)/N=C\Cl | 117 ± 2 |  |
| SSC1=NC1Cl | 183 ± 9 | [1,3] shift of a group |

* * *

# CC#CC(C)PC

| product | barrier (kJ/mol) | kind |
|---|---|---|
| C=P.CC=C=CC | 192 ± 2 |  |
| C/C=C1\C(C)P1C | 252 ± 9 |  |